Calculated reaction path (gas phase, no zero-point energy; ±0.7 kcal/mol)

C=[N+]([O-])[O-].O=C/C=C/C1CC1 → C=[N+]([O-])OCC/C=C\C=C/[O-]

21
reactant, positions in Å
C 0.06 1.75 1.04
C 0.64 1.62 2.25
C 0.71 2.72 3.21
O 0.27 3.84 3.04
C -0.08 0.72 0.02
C 0.97 -0.37 -0.10
C -0.37 -0.71 0.46
H -0.34 2.73 0.82
H 1.08 0.68 2.57
H 1.23 2.48 4.15
H -0.54 1.00 -0.91
H 1.17 -0.71 -1.11
H 1.80 -0.30 0.59
H -1.04 -1.25 -0.19
H -0.47 -0.86 1.52
C -1.30 -2.81 -3.03
N -0.52 -1.76 -2.86
O -1.04 -0.61 -2.57
O 0.75 -1.86 -2.97
H -2.36 -2.66 -2.94
H -0.83 -3.74 -3.27

21
transition state, 20.4 kcal/mol above the reactant
C -0.15 2.03 0.86
C 0.37 1.36 1.96
C 0.90 2.07 3.07
O 0.99 3.29 3.23
C -0.71 1.47 -0.29
C 0.45 0.10 -1.06
C -0.87 -0.02 -0.46
H -0.11 3.11 0.91
H 0.39 0.28 2.01
H 1.28 1.41 3.88
H -1.09 2.11 -1.07
H 0.52 0.38 -2.10
H 1.31 0.21 -0.42
H -1.65 -0.32 -1.15
H -0.91 -0.56 0.48
C -0.42 -3.40 -1.34
N 0.05 -2.37 -2.00
O -0.49 -1.92 -3.06
O 1.11 -1.76 -1.52
H -1.28 -3.90 -1.76
H 0.09 -3.69 -0.44

21
product, -1.4 kcal/mol relative to the reactant
C -0.14 2.14 0.85
C 0.65 1.50 1.85
C 1.26 2.21 2.89
O 1.24 3.44 3.12
C -0.81 1.56 -0.18
C 0.51 -0.34 -1.06
C -0.80 0.07 -0.40
H -0.19 3.22 0.95
H 0.79 0.42 1.84
H 1.84 1.57 3.59
H -1.36 2.17 -0.88
H 0.58 0.04 -2.08
H 1.35 -0.00 -0.48
H -1.63 -0.24 -1.03
H -0.88 -0.45 0.55
C -0.74 -3.50 -1.39
N -0.25 -2.41 -1.91
O -0.50 -1.90 -3.01
O 0.70 -1.78 -1.09
H -1.41 -4.07 -2.01
H -0.43 -3.75 -0.39

Changing bonds at start, saddle and product (Å; atoms numbered as listed): C5–C6 1.52, 1.96, 2.47; C6–O19 3.24, 2.02, 1.46


C/C(PO)=C(\C)C(O)P → C/C(C=P)=C(\C)PO.O (loss of water)

21
reactant, positions in Å
C 1.46 1.70 -1.01
C 0.27 0.94 -0.45
P -1.30 1.60 -1.11
O -2.25 0.27 -1.42
C 0.43 -0.01 0.48
C 1.80 -0.44 0.95
C -0.68 -0.72 1.22
O -1.90 -0.02 1.30
P -0.82 -2.49 0.62
H 2.22 1.87 -0.25
H 1.92 1.16 -1.84
H 1.15 2.68 -1.39
H -0.76 1.77 -2.41
H -1.79 -0.40 -1.94
H 2.55 -0.35 0.16
H 2.12 0.17 1.80
H 1.79 -1.48 1.28
H -0.34 -0.82 2.25
H -2.39 -0.16 0.48
H -1.61 -2.20 -0.51
H -1.93 -2.83 1.42

21
transition state, 49.7 kcal/mol above the reactant
C 1.31 1.76 -1.00
C 0.19 0.91 -0.44
P -1.36 1.49 -1.17
O -2.40 0.19 -1.10
C 0.44 -0.04 0.49
C 1.86 -0.30 0.93
C -0.49 -0.98 1.18
O -1.95 -0.53 1.38
P -0.77 -2.70 0.51
H 2.01 2.06 -0.22
H 1.87 1.22 -1.77
H 0.92 2.67 -1.46
H -0.90 1.34 -2.50
H -2.01 -0.64 -1.42
H 2.56 -0.21 0.11
H 2.16 0.41 1.71
H 1.95 -1.31 1.34
H -0.16 -1.08 2.22
H -2.26 -0.13 0.53
H -0.86 -2.26 -0.84
H -2.19 -1.63 1.14

21
product, 4.2 kcal/mol relative to the reactant
C 1.21 1.95 -0.87
C 0.31 0.75 -0.65
P -1.33 1.08 -1.38
O -2.38 0.01 -0.72
C 0.68 -0.29 0.12
C 1.94 -0.31 0.94
C -0.10 -1.54 0.27
O -2.31 -0.26 2.19
P -0.32 -2.74 -0.89
H 1.09 2.69 -0.08
H 2.26 1.66 -0.92
H 0.96 2.44 -1.81
H -1.07 0.48 -2.64
H -2.07 -0.91 -0.75
H 2.66 -1.02 0.52
H 2.40 0.67 1.01
H 1.71 -0.65 1.96
H -0.49 -1.74 1.26
H -2.51 0.01 1.28
H 0.35 -2.07 -1.95
H -3.05 0.04 2.71

Bond lengths, start to saddle to product (Å; atoms in order): C7–O8 1.41, 1.54, 3.19; P9–H21 1.41, 1.89, 5.30; O8–H21 2.81, 1.15, 0.96


C=N/C=C1/OCC=C1NC → C=CC(=[NH+]\C)/C([O-])=C\N=C (ring opening)

20
reactant, positions in Å
C -2.66 1.84 -1.51
N -1.69 1.16 -1.04
C -1.66 0.94 0.34
C -0.65 0.23 0.88
O -0.59 0.03 2.22
C 0.59 -0.72 2.54
C 1.25 -0.96 1.22
C 0.50 -0.41 0.25
N 0.67 -0.43 -1.10
C 1.89 -0.95 -1.66
H -2.70 2.03 -2.58
H -3.46 2.24 -0.89
H -2.45 1.34 0.97
H 0.28 -1.64 3.05
H 1.19 -0.12 3.23
H 2.17 -1.51 1.11
H 0.07 0.18 -1.63
H 2.77 -0.42 -1.28
H 1.86 -0.85 -2.74
H 2.00 -2.01 -1.41

20
transition state, 37.2 kcal/mol above the reactant
C -2.55 1.76 -1.70
N -1.62 1.12 -1.08
C -1.75 0.89 0.28
C -0.79 0.22 1.00
O -0.87 0.03 2.28
C 1.06 -0.72 2.60
C 1.23 -1.07 1.28
C 0.43 -0.38 0.36
N 0.62 -0.34 -0.94
C 1.82 -0.85 -1.57
H -2.45 1.92 -2.76
H -3.43 2.15 -1.18
H -2.63 1.26 0.80
H 1.24 -1.46 3.37
H 1.09 0.30 2.94
H 1.68 -2.02 0.99
H -0.12 0.12 -1.47
H 2.69 -0.57 -0.97
H 1.92 -0.41 -2.56
H 1.80 -1.93 -1.67

20
product, 25.2 kcal/mol relative to the reactant
C -2.44 1.74 -1.92
N -1.60 1.10 -1.17
C -1.78 1.04 0.18
C -0.91 0.38 1.06
O -1.07 0.34 2.31
C 1.32 -0.97 2.69
C 1.21 -1.10 1.36
C 0.30 -0.34 0.51
N 0.55 -0.31 -0.78
C 1.69 -0.89 -1.46
H -2.28 1.76 -2.99
H -3.31 2.24 -1.50
H -2.63 1.53 0.64
H 2.04 -1.58 3.22
H 0.69 -0.28 3.22
H 1.86 -1.80 0.85
H -0.18 0.23 -1.31
H 2.61 -0.66 -0.94
H 1.73 -0.46 -2.46
H 1.58 -1.97 -1.54

Bond lengths, start to saddle to product (Å; atoms in order): O5–C6 1.44, 2.10, 2.76